Lowest calculated barriers found (gas phase, electronic energies; relative to separate molecules; products apart, ions in contact)

# O=CCCC1(O)CO1
→ O=CCCC(=O)CO: activation energy 172 ± 1 kJ/mol   ΔE -80 ± 1 kJ/mol
→ O=CCCC(O)C=O: activation energy 213 ± 1 kJ/mol   ΔE -57 ± 1 kJ/mol
→ O=CC/C=C(\O)CO: activation energy 242 ± 1 kJ/mol   ΔE -29 ± 1 kJ/mol
→ COC(=O)CCC=O: activation energy 272 ± 1 kJ/mol   ΔE -117 ± 1 kJ/mol
→ O.O=CC/C=C1\CO1: activation energy 345 ± 1 kJ/mol   ΔE +132 ± 1 kJ/mol

* * *

# C[C@@]1(C(N)=O)C[C@@H]1O
→ C[C@@]1(C(=N)O)C[C@@H]1O: activation energy 197 ± 2 kJ/mol   ΔE +53 ± 2 kJ/mol
→ CC(C)(C=O)C(N)=O: activation energy 284 ± 2 kJ/mol   ΔE -71 ± 2 kJ/mol
→ CC1(C(N)=O)C=C1.O: activation energy 300 ± 2 kJ/mol   ΔE +154 ± 2 kJ/mol

* * *

# CCC(N)(S)CF
→ CCC([NH3+])([S-])CF: activation energy 127 ± 2 kJ/mol   ΔE +71 ± 2 kJ/mol
→ CCC([NH3+])(S)[CH-]F: activation energy 302 ± 2 kJ/mol   ΔE +289 ± 2 kJ/mol
→ CC(N)(CF)CS: activation energy 332 ± 2 kJ/mol   ΔE -1 ± 2 kJ/mol

* * *

# CC1=C(F)O[C@@H](C)[C@@H]1[C@@H](C)F
→ C[C@@H](F)[C@H]1[C@H](C)[C@@]1(C)C(=O)F: activation energy 210 ± 9 kJ/mol   ΔE -34 ± 3 kJ/mol
→ C/C=C1/C(C)=C(F)OC1C.F: activation energy 259 ± 3 kJ/mol   ΔE +39 ± 3 kJ/mol
→ C=C[C@@H]1C(C)=C(F)O[C@H]1C.F: activation energy 266 ± 3 kJ/mol   ΔE +71 ± 3 kJ/mol
→ C=C[C@@H]([C@H](C)C(=O)F)[C@@H](C)F: activation energy 286 ± 3 kJ/mol   ΔE -30 ± 3 kJ/mol

* * *

# CCC1[BH2-][SH+]N1C
→ [BH3-]C(C)/C=[N+](\C)S: activation energy 119 ± 2 kJ/mol   ΔE +67 ± 2 kJ/mol
→ CCC1[BH2-]S[NH+]1C: activation energy 153 ± 2 kJ/mol   ΔE -32 ± 2 kJ/mol

* * *

# C[C@@H]1S[C@H]1N=O.N#CC1CSC1
→ CC1S/C1=N\OC(=N)C1CSC1: activation energy 143 ± 4 kJ/mol   ΔE -75 ± 4 kJ/mol
→ CC1[C-]2N(OC(=N)C3CSC3)[S+]21: activation energy 260 ± 4 kJ/mol   ΔE +206 ± 4 kJ/mol

* * *

# NSC/N=C/C/C=C\CO
→ C=[N+]=CC/C=C\CO.N[S-]: activation energy 230 ± 9 kJ/mol   ΔE +219 ± 9 kJ/mol

* * *

# C/C(=N\N)C1OP1
→ C/C([CH-][O+]=P)=N\N: activation energy 142 ± 9 kJ/mol   ΔE +69 ± 9 kJ/mol
→ CC(/C=[PH+]/[O-])=N\N: activation energy 154 ± 9 kJ/mol   ΔE -50 ± 2 kJ/mol
→ C/C(=N\N)C(=O)P: activation energy 248 ± 9 kJ/mol   ΔE -56 ± 2 kJ/mol
→ C/C(NN)=C1\OP1: activation energy 260 ± 2 kJ/mol   ΔE +75 ± 2 kJ/mol